Computed reactant, transition state and product (gas phase, no zero-point energy; ±0.2 kcal/mol)

[NH3+]CCl → C=[NH2+].Cl (loss of hydrogen chloride)

8
reactant, positions in Å
C 0.13 0.40 0.58
N -0.22 -0.58 -0.52
Cl 1.12 1.66 -0.08
H -0.80 0.81 0.97
H 0.66 -0.14 1.35
H 0.21 -0.27 -1.40
H -1.23 -0.64 -0.67
H 0.12 -1.52 -0.32

8
transition state, 43.7 kcal/mol above the reactant
C -0.01 0.21 0.62
N -0.29 -0.67 -0.47
Cl 1.06 1.46 -0.33
H -0.85 0.78 1.00
H 0.64 -0.19 1.39
H 0.61 0.42 -1.19
H -1.27 -0.71 -0.73
H 0.10 -1.60 -0.37

8
product, +6.4 kcal/mol relative to the reactant
C -0.27 -0.14 0.77
N -0.74 -1.13 0.11
Cl 1.44 1.88 -0.74
H -0.85 0.76 0.85
H 0.69 -0.24 1.26
H 1.60 1.64 -1.98
H -1.64 -1.07 -0.36
H -0.22 -1.99 0.01

Bond lengths, start to saddle to product (Å; atoms in order): C1–Cl3 1.74, 1.91, 3.04; N2–H6 1.02, 1.59, 4.18; Cl3–H6 2.51, 1.42, 1.28